Calculated reactions, lowest barriers found (electronic energies, gas phase; relative to separate molecules; ±0.03 eV)

Start: CO/N=C(\C)F.[SiH3]/C=C1\CN1

| product | reaction energy (eV) | barrier (eV) |
|---|---|---|
| CON[C@](C)(F)[C@H]([SiH3])C1=NC1 | -0.82 | 1.02 |
| CON[C@](C)(F)[C@@H]([SiH3])C1=NC1 | -0.84 | 1.12 |